Computed reactant, transition state and product (gas phase, electronic energies; from a machine-learned potential, ±0.7 kcal/mol)

O/C(CCS)=C(\O)C(O)Cl → Cl.O=C/C(O)=C(/O)CCS (loss of hydrogen chloride)

Start (Å)
O 1.84 -1.07 0.33
C 0.84 -0.28 -0.12
C -0.03 -0.98 -1.11
C -0.83 -2.10 -0.46
S -1.96 -1.38 0.77
C 0.71 0.98 0.33
O 1.68 1.45 1.20
C -0.32 1.96 -0.07
O 0.18 3.06 -0.74
Cl -1.14 2.52 1.49
H 2.33 -0.57 0.99
H -0.70 -0.28 -1.60
H 0.62 -1.41 -1.88
H -1.42 -2.62 -1.22
H -0.16 -2.81 0.02
H -2.74 -2.45 0.91
H 1.22 1.83 1.96
H -1.12 1.54 -0.65
H 1.01 3.31 -0.33

Saddle point (Å), 18.1 kcal/mol above the start
O 1.68 -1.08 0.46
C 0.80 -0.32 -0.18
C -0.06 -1.05 -1.14
C -0.89 -2.13 -0.46
S -2.00 -1.33 0.74
C 0.82 1.03 0.09
O 1.73 1.49 0.99
C -0.10 1.94 -0.44
O 0.14 3.21 -0.54
Cl -0.75 2.33 2.12
H 2.15 -0.51 1.08
H -0.71 -0.36 -1.67
H 0.59 -1.51 -1.88
H -1.47 -2.66 -1.21
H -0.23 -2.83 0.05
H -2.72 -2.43 1.01
H 1.13 1.86 1.71
H -0.97 1.62 -0.99
H 0.86 3.45 0.07

Product (Å), -3.7 kcal/mol from the start
O 1.74 -1.22 0.27
C 0.81 -0.43 -0.28
C 0.05 -1.09 -1.37
C -0.82 -2.23 -0.84
S -2.04 -1.56 0.33
C 0.63 0.82 0.22
O 1.45 1.17 1.25
C -0.37 1.75 -0.24
O -0.53 2.86 0.26
Cl 0.81 4.23 2.70
H 2.15 -0.74 1.00
H -0.57 -0.38 -1.91
H 0.77 -1.51 -2.07
H -1.35 -2.70 -1.67
H -0.20 -2.98 -0.35
H -2.85 -2.62 0.32
H 1.21 2.05 1.58
H -1.01 1.43 -1.07
H 0.12 3.86 1.67

Bond lengths, start to saddle to product (Å; atoms in order): C8–Cl10 1.84, 2.67, 4.02; O9–H19 0.96, 0.97, 1.84; Cl10–H19 2.92, 2.84, 1.30


C=N[C@H]1CCC[C@@H]1ON(C)N → C=N[C@H]1CCC[C@@H]1O.CN=N

Start (Å)
C -0.78 -3.50 0.77
N 0.00 -2.52 0.90
C -0.57 -1.19 0.76
C -0.34 -0.38 2.04
C 1.01 0.35 1.84
C 1.50 -0.04 0.44
C 0.23 -0.44 -0.30
O -0.58 0.69 -0.63
N 0.11 1.51 -1.61
C -0.77 1.54 -2.76
N 0.19 2.82 -1.10
H -0.39 -4.51 0.87
H -1.85 -3.39 0.54
H -1.63 -1.24 0.48
H -1.15 0.34 2.16
H -0.34 -1.03 2.91
H 1.74 0.07 2.61
H 0.87 1.43 1.92
H 2.15 -0.92 0.49
H 2.04 0.75 -0.08
H 0.42 -1.04 -1.19
H -0.32 2.16 -3.52
H -1.76 1.93 -2.49
H -0.88 0.52 -3.13
H -0.71 3.08 -0.71
H 0.86 2.81 -0.34

Saddle point (Å), 40.0 kcal/mol above the start
C -0.72 -3.48 0.90
N 0.13 -2.56 1.13
C -0.28 -1.20 0.87
C -0.05 -0.35 2.13
C 1.35 0.30 1.97
C 1.91 -0.27 0.66
C 0.67 -0.57 -0.17
O 0.12 0.57 -0.73
N -0.28 2.20 -2.37
C -1.50 1.92 -3.11
N -0.49 2.69 -1.22
H -0.45 -4.51 1.07
H -1.74 -3.27 0.55
H -1.32 -1.15 0.51
H -0.83 0.41 2.21
H -0.11 -0.97 3.02
H 1.99 0.10 2.82
H 1.25 1.38 1.89
H 2.45 -1.20 0.86
H 2.58 0.41 0.14
H 0.87 -1.29 -0.97
H -1.51 2.55 -4.00
H -2.40 2.08 -2.52
H -1.45 0.88 -3.42
H -1.42 2.64 -0.81
H 0.28 2.48 -0.57

Product (Å), -14.5 kcal/mol from the start
C -0.41 -2.96 1.18
N 0.51 -2.13 1.42
C 0.23 -0.73 1.13
C 0.46 0.12 2.39
C 1.92 0.63 2.31
C 2.50 0.01 1.03
C 1.29 -0.20 0.14
O 0.90 1.06 -0.36
N -1.62 1.01 -3.16
C -2.85 1.39 -3.85
N -1.64 0.96 -1.93
H -0.24 -4.01 1.38
H -1.39 -2.67 0.79
H -0.78 -0.61 0.71
H -0.24 0.96 2.39
H 0.27 -0.48 3.28
H 2.49 0.35 3.19
H 1.93 1.72 2.24
H 2.95 -0.96 1.24
H 3.23 0.65 0.54
H 1.47 -0.91 -0.67
H -2.65 2.29 -4.41
H -3.68 1.55 -3.15
H -3.10 0.60 -4.56
H -2.58 1.20 -1.55
H 0.10 0.95 -0.89

Bond lengths, start to saddle to product (Å; atoms in order): O8–N9 1.45, 2.34, 3.77; N11–H26 1.01, 1.03, 2.03; O8–H26 2.58, 1.92, 0.97


O=N/C(S)=C1\CO1 → O=C1CON=C1S ([1,5] shift of a group)

Start (Å)
O 0.05 -0.04 2.37
N -1.03 0.05 1.81
C -0.98 0.10 0.38
S -2.56 0.29 -0.36
C 0.17 -0.01 -0.28
C 1.58 -0.19 -0.45
O 0.58 -0.03 -1.56
H -2.13 0.05 -1.60
H 2.00 -1.18 -0.39
H 2.24 0.66 -0.33

Saddle point (Å), 10.9 kcal/mol above the start
O 0.37 -0.10 2.00
N -0.80 0.02 1.60
C -0.99 0.10 0.22
S -2.63 0.31 -0.35
C 0.15 0.00 -0.50
C 1.49 -0.17 -0.08
O 0.63 -0.02 -1.70
H -2.32 0.05 -1.63
H 1.90 -1.17 -0.01
H 2.12 0.69 0.04

Product (Å), -62.6 kcal/mol from the start
O 0.67 -0.12 1.64
N -0.71 0.05 1.46
C -0.99 0.09 0.20
S -2.58 0.29 -0.44
C 0.22 -0.06 -0.65
C 1.32 -0.19 0.37
O 0.28 -0.06 -1.85
H -2.13 0.23 -1.71
H 1.83 -1.15 0.28
H 2.04 0.62 0.29

Changing bonds at start, saddle and product (Å; atoms numbered as listed): C6–O7 1.50, 1.84, 2.46; O1–C6 3.20, 2.35, 1.42